Calculated reaction path (gas phase, no zero-point energy; machine-learned potential, ±0.6 kcal/mol)

CN=[N+]=[N-].O=P([O-])(O)O → COP(=O)(O)O.[N-]=[N+]=[N-] (substitution at carbon)

Reactant (Å):
C 0.81 1.28 -0.78
N 2.04 1.91 -1.33
N 2.61 1.27 -2.20
N 3.22 0.76 -3.02
H 0.42 1.96 -0.03
H 1.02 0.32 -0.31
H 0.06 1.15 -1.55
O -1.79 0.26 0.21
P -1.33 -0.90 1.01
O 0.09 -1.37 1.03
O -2.25 -2.18 0.60
O -1.76 -0.65 2.56
H -1.71 -2.96 0.73
H -1.04 -0.99 3.09

Transition state (Å), 32.2 kcal/mol above it:
C 0.31 1.00 -0.54
N 1.85 2.26 -1.20
N 2.25 1.78 -2.22
N 2.62 1.32 -3.22
H 0.06 1.80 0.14
H 1.07 0.29 -0.26
H -0.05 1.02 -1.54
O -1.12 -0.05 -0.01
P -0.90 -1.12 1.03
O 0.43 -1.73 1.21
O -2.01 -2.26 0.77
O -1.45 -0.49 2.41
H -1.57 -2.99 0.32
H -1.08 -0.98 3.14

Product (Å), at 16.6 kcal/mol:
C 0.56 0.28 -0.42
N 1.72 3.03 -0.71
N 1.26 2.84 -1.78
N 0.79 2.61 -2.85
H 0.10 1.06 0.18
H 1.54 0.04 -0.04
H 0.60 0.59 -1.45
O -0.28 -0.92 -0.38
P -0.55 -1.61 0.99
O 0.57 -2.16 1.74
O -1.64 -2.67 0.57
O -1.38 -0.55 1.85
H -2.04 -2.44 -0.27
H -0.85 -0.26 2.60

Changing bonds at start, saddle and product (Å; atoms numbered as listed): C1–N2 1.49, 2.10, 3.00; C1–O8 2.96, 1.85, 1.46